Loss of hydrogen: 10 computed examples (electronic energies, gas phase; closed-shell steps only; from a machine-learned potential)

barrier in kcal/mol
CC1=C[SiH]1N → C=C=C[Si-]=[NH2+].[H][H]: 85.8 ± 0.4
CCCO/C(N)=N/[SiH2][SiH3] → CCCOC1=N[SiH2][SiH2]N1.[H][H]: 57.2 ± 0.6
C1CC2=C(N1)OCN2 → C1=C2NCOC2=NC1.[H][H]: 63.5 ± 0.6
CN/C=N\N → C/N=C/N=N.[H][H]: 70.8 ± 0.4
O=C1NCN=C1F → O=C1N=CN=C1F.[H][H]: 103.8 ± 0.6
OC12CN1C2 → O=C1C=NC1.[H][H]: 66.9 ± 0.4
CC(C[SiH3])(CC(=O)F)NN → CC1(CC(=O)F)C[SiH2]NN1.[H][H]: 53.2 ± 0.7
C=CC(N)=C1CC1 → C=CC(=N)C1=CC1.[H][H]: 82.3 ± 0.5
ClC1OCO1 → ClC1=[O+][CH-]O1.[H][H]: 86.8 ± 0.3
C=NC(CN(C)O)SC → C=NC(C[N+](=C)[O-])SC.[H][H]: 66.2 ± 0.6